Computed reactions and their energies (electronic energies, gas phase; reactants and products apart; closed-shell steps only; ±0.4 kcal/mol)

Start: C=CCC(C)CCC=O

| product | reaction energy (kcal/mol) | kind |
|---|---|---|
| C[C@H]1CC=CO[C@@H](C)C1 | -4.9 |  |
| C/C=C\CC=O.C=CC | +23.1 | loss of propene |
| C=CC=O.C=CCCC | +22.3 |  |


Start: CC#COP.PC12CN1C2

| product | reaction energy (kcal/mol) | kind |
|---|---|---|
| CC#COCC1(P)CN1P | -26.0 |  |


Start: C1CC2(CN2)N1

| product | reaction energy (kcal/mol) | kind |
|---|---|---|
| NCC1=NCC1 | -17.7 |  |
| NCCC1=NC1 | -5.5 |  |
| NCC1=CCN1 | -7.0 |  |
| CCNC1=NC1 | -8.3 |  |